Calculated barriers (gas phase, no zero-point energy; closed-shell steps only)

C/C(O)=C(/C)NCF
- C=N/C(C)=C(\C)O.F: Ea = 182 ± 2 kJ/mol
- F.[CH]N/C(C)=C(\C)O: Ea = 191 ± 2 kJ/mol
- C.CC([O-])=C=[NH+]CF: Ea = 320 ± 2 kJ/mol
- [CH2-]/C([NH2+]CF)=C(/C)O: Ea = 321 ± 2 kJ/mol
- C=C=C(C)NCF.O: Ea = 344 ± 2 kJ/mol
- C.CC(=C=O)NCF: Ea = 383 ± 3 kJ/mol
O=C1CC(=S)OC(=S)O1
- C=C=O.O=C=S.O=C=S: Ea = 138 ± 3 kJ/mol
- C=C=S.O=C=O.O=C=S: Ea = 170 ± 3 kJ/mol
- O=C1CC(=S)OC(=O)S1: Ea = 178 ± 3 kJ/mol
- O=c1cc(S)oc(=S)o1: Ea = 226 ± 3 kJ/mol
CC/C=C/C([SiH3])(Cl)COC
- CCC=C=C([SiH3])COC.Cl: Ea = 265 ± 3 kJ/mol
- CC/C=C/C(=[SiH2])COC.Cl: Ea = 267 ± 9 kJ/mol
- C=O.CCC(C)/C=C(\[SiH3])Cl: Ea = 360 ± 3 kJ/mol
CN[C@@H]1CC[C@@](C)(CF)N1
- C/N=C/CCC(C)(N)CF: Ea = 246 ± 3 kJ/mol
- CF.CNC1CCC(C)=N1: Ea = 345 ± 9 kJ/mol
C/N=C(\CC(C)C)C(C)O
- C=C(NC)C(C)O.C=CC: Ea = 283 ± 3 kJ/mol
- C=C/C(CC(C)C)=N/C.O: Ea = 296 ± 3 kJ/mol
- C=NC(=C)C(C)O.CCC: Ea = 333 ± 9 kJ/mol
- CC(C)C.CC=O.[C-]#[N+]C: Ea = 360 ± 3 kJ/mol
C=CC(O)(CC)NC
- C=CC(=O)CC.CN: Ea = 155 ± 2 kJ/mol
- C=C/C(CC)=N\C.O: Ea = 205 ± 2 kJ/mol
- C=C=C(CC)NC.O: Ea = 229 ± 2 kJ/mol
- C/C=C(\O)NC.C=C: Ea = 254 ± 2 kJ/mol
- CC[C@@]1(O)[C@H](C)N1C: Ea = 299 ± 3 kJ/mol
- C=C/C(O)=C/C.CN: Ea = 306 ± 2 kJ/mol
- C=CC(=O)NC.CC: Ea = 311 ± 2 kJ/mol
COCC1CN(C)CN(C)O1
- C/N=C/N(C)CC(O)COC: Ea = 238 ± 9 kJ/mol
- C=NCN(C)CC(O)COC: Ea = 253 ± 3 kJ/mol
- C/N=C\N(C)CC(O)COC: Ea = 261 ± 9 kJ/mol
CC=C=C(O)CBr
- Br.C=C(O)C#CC: Ea = 178 ± 2 kJ/mol
- C=C(O)/C(Br)=C/C: Ea = 184 ± 9 kJ/mol
- C/C=C\C(=O)CBr: Ea = 207 ± 2 kJ/mol
- CC(O)C#CCBr: Ea = 282 ± 2 kJ/mol
- C.C#CC(=O)CBr: Ea = 349 ± 2 kJ/mol
- CBr.CC=C=C=O: Ea = 399 ± 2 kJ/mol
CC(CC=O)OC=O
- C/C=C/C=O.O=CO: Ea = 189 ± 1 kJ/mol
- C[C@@H]1C=CO[C@H](O)O1: Ea = 195 ± 2 kJ/mol
- C=CCC=O.O=CO: Ea = 224 ± 1 kJ/mol
- CC1CC(=O)OCO1: Ea = 261 ± 1 kJ/mol
- CCCC=O.O=C=O: Ea = 334 ± 1 kJ/mol
C=C(O)NCOC=O
- C=NC(=C)O.O=CO: Ea = 113 ± 2 kJ/mol
- C=C=O.NCOC=O: Ea = 191 ± 2 kJ/mol
- OC1=NCOC(O)C1: Ea = 246 ± 2 kJ/mol
- O=C1COCOCN1: Ea = 325 ± 2 kJ/mol
CSN1COC(F)=C(C)C1
- C=S.CC1=C(F)OCNC1: Ea = 231 ± 3 kJ/mol
CC/C(N)=C1\NC1=C=O
- CCC(=[NH2+])C(=N)C#C[O-]: Ea = 65 ± 9 kJ/mol
- CCC(=N)C1=C(C=O)N1: Ea = 189 ± 3 kJ/mol
- C/C=C(/N)C1=C(C=O)N1: Ea = 239 ± 3 kJ/mol
- NC1(C2=C(C=O)N2)CC1: Ea = 273 ± 3 kJ/mol